Loss of propene, calculated (electronic energies, gas phase; products apart; closed-shell steps only)

(barrier, reaction energy; kcal/mol)
CC(C)N=C=CN>>C=CC.N#CCN  37.0 ± 0.6  -5.9 ± 0.5
C=CCC(=N)N=C>>C=CC.C=NC#N  49.5 ± 0.5  16.2 ± 0.5
C=C(F)N(O)CCC>>C/C(F)=N/O.C=CC  50.5 ± 0.6  4.8 ± 0.6
C=C(F)N(O)CCC>>C/C(F)=N\O.C=CC  51.8 ± 0.7  5.8 ± 0.6
C=C(S)C(CCC)NNC>>C=CC.CNN/C=C(\C)S  60.5 ± 0.7  22.4 ± 0.7
CC(C)C1C=CN=C1O>>C=CC.Oc1ccc[nH]1  62.5 ± 0.6  21.6 ± 0.6
C=C(N)OC(=N)N(C)C(C)C>>C=C(N)O/C(N)=N/C.C=CC  64.2 ± 0.8  19.4 ± 0.8
CC(C)C=[N+]=[N-]>>C#[N+][NH-].C=CC  64.3 ± 0.6  48.6 ± 0.4
C=CC[C@]1(C)C[C@]2(CN2S)N1>>C=CC.CC1=CC2(CN2S)N1  65.6 ± 0.8  30.4 ± 0.8
CC(C)C(=C=O)C(C)C>>C=CC.CC(C)C#CO  71.8 ± 0.4  55.0 ± 0.4
C=C1[C@H](S)[C@@]1(O)C(C)C>>C=CC.CC1=C(O)C1S  72.0 ± 0.7  35.7 ± 0.6
C=C(N)OC(=N)N(C)C(C)C>>C=C(N)OC(=N)NC.C=CC  83.8 ± 0.8  18.7 ± 0.8